Easiest reactions found, calculated (electronic energies, gas phase; products apart; machine-learned potential, ±0.6 kcal/mol)

{
 "reactant": "COC1=C(Br)C=C=CN1",
 "reactions_kcal_mol": [
  {
   "product": "C#C/C=C(/Br)C(=N)OC",
   "barrier": 24,
   "reaction_energy": -10,
   "type": "ring opening"
  },
  {
   "product": "C[OH+]C1=C(Br)C=C=C[N-]1",
   "barrier": 53,
   "reaction_energy": 44,
   "type": "[1,3] hydrogen shift"
  },
  {
   "product": "COC1=N[C@@H]2C=C[C@]12Br",
   "barrier": 77,
   "reaction_energy": -2
  },
  {
   "product": "COC1NC#CC=C1Br",
   "barrier": 84,
   "reaction_energy": 34,
   "type": "[1,5] hydrogen shift"
  }
 ]
}

---

{
 "reactant": "CC1(O)C=C1C#N",
 "reactions_kcal_mol": [
  {
   "product": "CC(=O)/C=C/C#N",
   "barrier": 25,
   "reaction_energy": -43
  },
  {
   "product": "C=C(C#N)C(C)=O",
   "barrier": 32,
   "reaction_energy": -43
  },
  {
   "product": "C=C1C=C1C#N.O",
   "barrier": 72,
   "reaction_energy": 23,
   "type": "loss of water"
  }
 ]
}